Calculated relative energies of isomers, kcal/mol (gas phase, no zero-point energy; best shapes found; ±0.6 kcal/mol)

O=CC1=CCCNC1  0.0
C=NCC/C=C\C=O  21.3
C=C/C(=C/O)CN=C  22.0
C=CC(C=O)CN=C  23.7

CC/C(CC(C)F)=N\P  0.0
CC/C(CC(C)F)=N/P  0.3
CC[C@]1(NP)C[C@@H](F)C1  8.8
CC/C(CC(C)F)=[NH+]\[PH-]  13.9

CNC/C(C)=C(\C)Cl  0.0
CC(Cl)C1(C)CNC1  1.5
C[C@@H](Cl)[C@@]1(C)CN1C  8.3

C=N[C@@H](F)C(=O)[C@@H](OS)[SiH2]S  0.0
C=N[C@@H](F)[C@@H](O)[C@@]1([SiH2]S)OS1  4.0
C=NC(F)/C(O)=C(\OS)[SiH2]S  4.4